Ring closure (ring of 4): 12 computed examples (gas phase, no zero-point energy; closed-shell steps only; machine-learned potential)

(barrier, reaction energy; kJ/mol)
CC1=C(SN)N1C → CN1[C-]2S[NH2+]C21C: 154 ± 2, +125 ± 2
C=NC1=CCNCC1=C → C=C1CNCC2CN=C12: 165 ± 3, +44 ± 3
C=C/C(N)=C(\C#CC)NC → CC#CC1(NC)CC=C1N: 175 ± 3, +60 ± 3
C=C/C(O)=C(\N)Cl → NC1(Cl)CC=C1O: 192 ± 2, +19 ± 2
C=C(CCC)/C(=C\Cl)SC → CCCC1=C(SC)C(Cl)C1: 195 ± 3, +3 ± 3
C=C(C)/C(Cl)=C\O → CC1=C(Cl)C(O)C1: 215 ± 2, +23 ± 2
COC(=N)C(C)=C(C)C → COC1=C(C)C(C)(C)N1: 218 ± 3, +92 ± 3
C=C(C(C)=O)C(S)Cl → CC1=C(C(S)Cl)CO1: 230 ± 2, +105 ± 2
BrC#CC1CN1 → BrC1=[C-]C2C[NH+]12: 254 ± 2, +237 ± 2
CC/C(=C/F)C(=O)NC → CCC1=C(NC)OC1F: 257 ± 3, +141 ± 3
C/C=C(\F)C1=CCO1 → C[C@H]1C(F)=C2OC[C@@H]21: 264 ± 2, +170 ± 2
F[B-](F)(F)/[O+]=C/c1ccc(Cl)cc1 → F[B-](F)(F)[O+]1C=C2C=CC(Cl)=CC21: 287 ± 4, +269 ± 4